Loss of hydrogen fluoride: 16 computed examples (gas phase, no zero-point energy; products apart; closed-shell steps only)

(barrier, reaction energy; kJ/mol)
CC/C(C)=C(/[SiH2]Cl)C(C)(N)F>>CC/C(C)=C(/[SiH2]Cl)C(C)=N.F  156 ± 3  55 ± 3
CCC1=NCC(N)(F)C=N1>>CCC1=NCC(=N)C=N1.F  172 ± 3  55 ± 3
C=C(Br)C(N)(F)CF>>C=C(Br)/C(N)=C/F.F  189 ± 2  59 ± 2
C[C@H](F)O[C@H](CF)[C@@H](F)S>>C[C@H](F)O[C@@H](C=S)CF.F  202 ± 3  52 ± 3
CC1(F)CC=C=C(O)C1>>CC1=CC=C=C(O)C1.F  247 ± 3  56 ± 3
C=C1C=C(Cl)C(F)CN1>>C=C1C=C(Cl)C=CN1.F  250 ± 3  -2 ± 3
C=C(CCF)C(C)Br>>C=CC(=C)C(C)Br.F  251 ± 2  41 ± 2
CC1=C=C(F)NSC1C>>CC1=C=C=NSC1C.F  254 ± 3  122 ± 3
CON(S)C(F)(Cl)C=N>>CON(S)C(Cl)=C=N.F  262 ± 3  109 ± 3
C=C(F)NO>>C#CNO.F  303 ± 1  149 ± 1
NOC(O)CF>>F.NOC1CO1  303 ± 2  115 ± 2
NCC#C/C(F)=C\S>>F.NCC#CC#CS  309 ± 2  92 ± 2
CCC(C)(/C=C/F)CBr>>C#CC(C)(CC)CBr.F  317 ± 3  100 ± 3
CC[C@H](C)[C@](F)(C=O)CCl>>CCC(C)C(=C=O)CCl.F  318 ± 3  46 ± 3
COC1=NCC=C(F)C1(C)C>>COC1=NCC#CC1(C)C.F  378 ± 3  269 ± 3
C/C=C1/CC(F)C(=N)CP1>>C[C@H]1[C@@H]2C[C@]12PCC#N.F  417 ± 3  167 ± 3